Lowest calculated barriers found (gas phase, no zero-point energy; products apart; closed-shell steps only; from a machine-learned potential)

Reactions of CCC(=N)CNC(=O)F

| product | barrier (eV) | reaction energy (eV) | kind |
|---|---|---|---|
| CCC(=N)CN=C=O.F | 2.24 ± 0.03 | 0.84 ± 0.03 | loss of hydrogen fluoride |
| C/C=C(/N)CNC(=O)F | 3.90 ± 0.03 | 0.23 ± 0.03 | [1,3] hydrogen shift |
| CC.N#CCNC(=O)F | 4.50 ± 0.03 | 0.60 ± 0.03 | loss of ethane |

Reactions of C=C(S)[C@@]1(Br)C[C@H]1C

| product | barrier (eV) | reaction energy (eV) | kind |
|---|---|---|---|
| C=CC/C(Br)=C(\C)S | 1.67 ± 0.02 | -0.26 ± 0.02 |  |
| CC1CCC(S)=C1Br | 2.20 ± 0.02 | -1.18 ± 0.02 | [1,3] shift of a group |
| C=CC/C(Br)=C(/C)S | 2.27 ± 0.03 | -0.27 ± 0.02 |  |
| CC1CC(S)=C(Br)C1 | 2.28 ± 0.09 | -1.16 ± 0.02 | [1,3] shift of a group |
| CC(=S)[C@@]1(Br)C[C@H]1C | 2.44 ± 0.02 | -0.16 ± 0.02 | [1,3] hydrogen shift |
| C#C[C@@]1(Br)C[C@H]1C.S | 3.62 ± 0.03 | 1.57 ± 0.02 | loss of hydrogen sulfide |

Reactions of CC[C@@H](C)[C@]1(C)CO1

| product | barrier (eV) | reaction energy (eV) | kind |
|---|---|---|---|
| CC[C@@H](C)[C@@H](C)C=O | 2.55 ± 0.09 | -0.75 ± 0.01 |  |
| C=C(CO)C(C)CC | 2.58 ± 0.01 | -0.25 ± 0.01 |  |